Calculated reaction energies (gas phase, electronic energies; reactants and products apart; machine-learned potential, ±0.7 kcal/mol)

{
  "reactant": "C=C1C=CCC1=C=CCN",
  "reactions_kcal_mol": [
    {
      "product": "CC1=C(C#CCN)CC=C1",
      "reaction_energy": -4.7,
      "type": "[1,5] hydrogen shift"
    },
    {
      "product": "C=C1C=CC/C1=C\\C=C\\N",
      "reaction_energy": -20.9,
      "type": "[1,3] hydrogen shift"
    },
    {
      "product": "NCC1=CC2=C(C=CC2)C1",
      "reaction_energy": -25.5
    },
    {
      "product": "CC1=CC=CC1=C=CCN",
      "reaction_energy": -4.1,
      "type": "[1,5] hydrogen shift"
    }
  ]
}
{
  "reactant": "C/C(N)=C(\\C)C(O)=C=C=O",
  "reactions_kcal_mol": [
    {
      "product": "CC(=N)/C(C)=C(/O)C=C=O",
      "reaction_energy": -0.2,
      "type": "[1,5] hydrogen shift"
    },
    {
      "product": "C/C(N)=C(\\C)C(=O)C#CO",
      "reaction_energy": 17.5,
      "type": "[1,5] hydrogen shift"
    },
    {
      "product": "CC(=N)C(C)C(O)=C=C=O",
      "reaction_energy": 5.6,
      "type": "[1,3] hydrogen shift"
    }
  ]
}
{
  "reactant": "CC(Cl)CCP.CN1CSS1",
  "reactions_kcal_mol": [
    {
      "product": "CC(Cl)CCP[N+](C)(S)C[S-]",
      "reaction_energy": -2.8
    }
  ]
}
{
  "reactant": "CC1=C(F)O[C@@H](C)S[C@H](C)O1",
  "reactions_kcal_mol": [
    {
      "product": "C=CS[C@H](C)O[C@H](C)C(=O)F",
      "reaction_energy": -12.0
    },
    {
      "product": "C=CS[C@H](C)O[C@H](F)C(C)=O",
      "reaction_energy": -1.8
    }
  ]
}
{
  "reactant": "C=C(C)SNC(C)(N)NCN",
  "reactions_kcal_mol": [
    {
      "product": "C=C(C)S/N=C(\\C)NCN.N",
      "reaction_energy": 1.9,
      "type": "loss of ammonia"
    },
    {
      "product": "C=C(C)SNC(C)=N.NCN",
      "reaction_energy": 9.4
    },
    {
      "product": "C.C=C(C)S/N=C(\\N)NCN",
      "reaction_energy": -2.0,
      "type": "loss of methane"
    }
  ]
}
{
  "reactant": "O=C1SS[C@@H]2C[C@@H]2S1",
  "reactions_kcal_mol": [
    {
      "product": "O=C=S.S=CCC=S",
      "reaction_energy": 8.8
    },
    {
      "product": "C=CC=S=S.O=C=S",
      "reaction_energy": 4.9
    },
    {
      "product": "C=CC=S.O=C1SS1",
      "reaction_energy": 34.8
    },
    {
      "product": "O=C1CC(C=S)SS1",
      "reaction_energy": -6.5
    },
    {
      "product": "OC(=S)SSC1C=C1",
      "reaction_energy": 43.2
    },
    {
      "product": "O=C(S)SSC1C=C1",
      "reaction_energy": 38.9
    }
  ]
}